Easiest reactions found, calculated (electronic energies, gas phase; products apart; from a machine-learned potential, ±3 kJ/mol)

Start: COC(=O)NC(N)[SiH3]
1. COC(=N)O.N=C[SiH3]; barrier 166 kJ/mol; ΔE = 153 kJ/mol
2. CO[C@H]1N[C@H](N)[SiH2]O1; barrier 208 kJ/mol; ΔE = -26 kJ/mol
3. CO/C(O)=N\C(N)[SiH3]; barrier 219 kJ/mol; ΔE = 88 kJ/mol
4. COC(=N)O.NC=[SiH2]; barrier 256 kJ/mol; ΔE = 224 kJ/mol


Start: C=CN(C)C(C)NCO
1. C=CN(C)C(C)N.C=O; barrier 183 kJ/mol; ΔE = 77 kJ/mol
2. C/C=N\C.C=CNCO; barrier 209 kJ/mol; ΔE = 78 kJ/mol
3. C=CN(C)C(C)N=C.O; barrier 251 kJ/mol; ΔE = 57 kJ/mol
4. C.C=CN(C)/C=N\CO; barrier 360 kJ/mol; ΔE = 59 kJ/mol
5. CC1NCOCCN1C; barrier 365 kJ/mol; ΔE = -12 kJ/mol


Start: C[C@H](F)[C@]1(SP)N=CCS1
1. CC(F)C1=NCC[S+]1P[S-]; barrier 112 kJ/mol; ΔE = 15 kJ/mol
2. CC(F)C(=S)/N=C\CSP; barrier 190 kJ/mol; ΔE = 69 kJ/mol
3. C/C(F)=C(\N=C/CS)SP; barrier 260 kJ/mol; ΔE = 98 kJ/mol
4. C=CF.PSC1=NCCS1; barrier 269 kJ/mol; ΔE = 99 kJ/mol
5. CC(F)/C(=N/CC=S)SP; barrier 272 kJ/mol; ΔE = 91 kJ/mol
6. C=CC1(SP)N=CCS1.F; barrier 274 kJ/mol; ΔE = 73 kJ/mol